Calculated reactions, lowest barriers found (gas phase, no zero-point energy; products apart)

**CC1=C(S)C(F)(S)NN1**
1. Cc1[nH][nH]c(=S)c1S.F; barrier 0.87 ± 0.03 eV   ΔE = -0.52 ± 0.03 eV
2. Cc1[nH]nc(S)c1S.F; barrier 0.95 ± 0.03 eV   ΔE = -0.68 ± 0.03 eV
3. CC1=C(S)C(F)([S-])[NH2+]N1; barrier 1.43 ± 0.03 eV   ΔE = 0.88 ± 0.03 eV
4. Cc1n[nH]c(F)c1S.S; barrier 1.55 ± 0.03 eV   ΔE = -0.13 ± 0.03 eV
5. C[C@@H]1[N-]N[C@@](F)(S)C1=[SH+]; barrier 2.44 ± 0.03 eV   ΔE = 1.88 ± 0.09 eV